Computed reactions, easiest found (electronic energies, gas phase; relative to separate molecules; machine-learned potential)

reaction, reaction energy, barrier (kcal/mol)
C=C/C=C/OC.OC[SiH2]Cl -> COC/C=C\C[SiH](Cl)CO | -25.3 ± 0.7 | 28.7 ± 0.7
C=C/C=C/OC.OC[SiH2]Cl -> C/C=C\[C@H](OC)[Si@H](Cl)CO | -24.2 ± 0.7 | 32.1 ± 0.7
C=C/C=C/OC.OC[SiH2]Cl -> CO/C=C/C(C)OC[SiH2]Cl | -13.7 ± 0.7 | 49.4 ± 0.7
C=C/C=C/OC.OC[SiH2]Cl -> C/C=C\[C@H](OC)[C@@H](O)[SiH2]Cl | -22.2 ± 0.7 | 49.6 ± 2.1
C=C/C=C/OC.OC[SiH2]Cl -> CO/C=C/[C@H](C)[Si@@H](Cl)CO | -28.8 ± 0.7 | 50.2 ± 2.1
C=C/C=C/OC.OC[SiH2]Cl -> C/C=C/[C@H](OC)[Si@H](Cl)CO | -25.4 ± 0.7 | 51.0 ± 0.7
C=C/C=C/OC.OC[SiH2]Cl -> C=CC(COC)OC[SiH2]Cl | -8.7 ± 0.7 | 62.8 ± 0.7
C=C/C=C\OC.C[Si](C)(C)[SiH2]Cl -> COC/C=C\C[SiH](Cl)[Si](C)(C)C | -26.9 ± 0.8 | 29.0 ± 0.8
C=C/C=C\OC.C[Si](C)(C)[SiH2]Cl -> C/C=C/[C@H](OC)[Si@H](Cl)[Si](C)(C)C | -26.6 ± 0.8 | 46.7 ± 2.2